Calculated relative energies of isomers, kcal/mol (electronic energies, gas phase; best shapes found; machine-learned potential)

C=C1CC[SiH](OC)C1 < CO[Si@H]1C[C@@]2(C)C[C@@H]12 < CO[Si@H]1C[C@]2(C)C[C@H]12 < C=CC(=C)C[SiH2]OC < C#CCC[SiH](C)OC < C=C(C)CC/[Si-]=[O+]/C < C=C(C)C/C=[SiH]/OC
0.0, 19.0 ± 0.6, 19.4 ± 0.6, 20.9 ± 0.6, 26.8 ± 0.6, 33.8 ± 0.6, 44.5 ± 0.6

C[C@]1(CF)CC[C@H](C#N)O1 < C[C@]1(CF)CC[C@@H](C#N)O1 < C/C(=C\CC(=N)C=O)CF < C=CC(C)(CF)OC=C=N < C=C[C@](C)(CF)O[C@@H]1C=N1
0.0, 0.8 ± 0.7, 17.7 ± 0.7, 53.6 ± 0.7, 60.2 ± 0.7

N=C1C=CC(O)(CF)CO1 < NC1=C[C@H]2O[C@@]2(CF)CO1 < NC#CCC(O)(C=O)CF < NC1=C=CC(O)(CF)CO1 < N=C=C=CC(O)(CO)CF < NC1=C2CC(CF)(CO2)O1
0.0, 18.6 ± 0.7, 31.2 ± 0.7, 40.9 ± 0.7, 43.7 ± 0.8, 56.5 ± 0.7

CC#C[Si](C)(O)OC < CO[SiH](C)C(C)=C=O < CO[Si](C)(C)C#CO < CO[Si]1(C)C(C)=C1O < CO[Si@]1(C)C(=O)[C@H]1C < CO/[Si](C)=C(\C)[C]O
0.0, 27.2 ± 0.6, 44.4 ± 0.6, 50.1 ± 0.6, 58.1 ± 0.6, 96.7 ± 2.1

C=C1C(C(N)=O)=NCC1C < C=C1C(=N)C(=O)NCC1C < C=C(C)C1CNC(=O)C1=N < C=C(C)C(=C)C(=N)C(N)=O < C=C1COC(N)C(=N)C1=C < CC1=C2COC(N)(C1)C2=N < C=C1C2=C(N)OC1(C)CN2
0.0, 3.8 ± 0.7, 7.9 ± 0.7, 15.6 ± 0.7, 34.6 ± 0.7, 81.1 ± 0.7, 82.0 ± 0.7

CCC([SiH2]Cl)/C(C)=C(\C)F < CCC([SiH3])(Cl)/C(C)=C(\C)F < CC[C@]1(Cl)[SiH2][C@]1(C)[C@H](C)F
0.0, 41.8 ± 0.7, 50.6 ± 0.7